[R]C#C with 1,3-butadiene ([4+2] cycloaddition): calculated barriers against R (electronic energies, gas phase; relative to separate molecules; lowest routes found; ±1.5 kJ/mol)

R = acetyl: C#CC(C)=O.C=CC=C → CC(=O)C1=CCC=CC1

R,barrier relative to R = H / kJ/mol,reaction energy / kJ/mol
acetyl,-23,-274
H,0,-251
hydroxy,+2,-298
2-hydroxyethyl,+4,-245
cyclopropyl,+6,-245
dihydroxyboryl,+10,-214
(R = H: 100 kJ/mol)